[R]C=CO with methylenetrimethylphosphorane (addition): calculated barriers for 5 substituents R (gas phase, electronic energies; relative to separate molecules; lowest routes found; ±3 kJ/mol)

R = methyl: C/C=C/O.C=P(C)(C)C → C/C=C/OP(C)(C)(C)C

| R | barrier (kJ/mol) | reaction energy (kJ/mol) |
|---|---|---|
| methyl | -27 | -102 |
| H | -30 | -103 |
| aminomethyl | -28 | -100 |
| oxiranyl | -31 | -105 |
| methylthio | -46 | -111 |